Calculated relative energies of isomers, kcal/mol (electronic energies, gas phase; best shapes found; ±0.6 kcal/mol)

| isomer | energy |
|---|---|
| C=C(C)/C=C\C(=C)Cl | 0 |
| CC1=C/C(=C(/C)Cl)C1 | 1 |
| CC#C/C=C(/C)CCl | 5 |
| C=C(C)C=C=C(C)Cl | 7 |
| CC/C(C)=C\C#CCl | 16 |

| isomer | energy |
|---|---|
| CC(C)C1(S)CCCO1 | 0 |
| CC(C)C(=S)CCCO | 10 |
| CC(C)/C(S)=C/CCO | 11 |

| isomer | energy |
|---|---|
| CC#CC1=CC[C@H](N)S[C@@H]1C | 0 |
| C=C=C=C1CC[C@H](N)S[C@@H]1C | 10 |
| C=C=C=C(CC)C(C)SC=N | 26 |
| C=C=C=C(CCC=N)C(C)S | 28 |
| C=C=C=C(C/C=C/N)C(C)S | 29 |

| isomer | energy |
|---|---|
| C=NN(C=O)CBr | 0 |
| C=N/N=C/OCBr | 17 |
| O=CC/N=N/CBr | 18 |

| isomer | energy |
|---|---|
| C=C(N)/C(Br)=N\CN | 0 |
| NC1=CN(N)C(Br)C1 | 6 |
| NC1=C(Br)N(N)CC1 | 10 |
| [NH-][N+]1=C(Br)C(N)CC1 | 20 |
| NC1C[CH-][N+](N)=C1Br | 41 |

| isomer | energy |
|---|---|
| C/N=C1/S[C@H](C)[C@H](C)[C@@H]1C | 0 |
| C/N=C1\CC[C@H](C)[C@H](C)S1 | 2 |
| C/C=C(/C)S/C(CC)=N/C | 17 |

| isomer | energy |
|---|---|
| C=C1S[C@H](O)[C@@H](Cl)[Si]1(N)N | 0 |
| N[Si]1(N)C(=S)C[C@H](O)[C@H]1Cl | 3 |
| CC(=S)[Si](N)(N)C(Cl)C=O | 8 |
| C=C(S)[Si](N)(N)C(Cl)C=O | 9 |
| C=C1SOCC(Cl)[Si]1(N)N | 18 |

| isomer | energy |
|---|---|
| C#C[C@H]1CC[C@H](N)SC1 | 0 |
| C=C1[C@@H]2CS[C@@H](N)C[C@H]12 | 8 |
| C#CC(CS)CCC=N | 17 |
| C#CC(CS)C/C=C/N | 20 |

| isomer | energy |
|---|---|
| CC(C)=CC(=S)C#CN | 0 |
| CC(C)=C1SC1=C=CN | 13 |
| CC(C)=C=C1S/C1=C/N | 16 |
| CC(C)=C=C(S)C#CN | 20 |
| C=C(C)C1=C(S)C/1=C\N | 24 |
| CC(C)=C=C1SC1[C]N | 35 |
| CC(C)C1=C(S)C1=C=N | 35 |

| isomer | energy |
|---|---|
| C1CN2CCC1N2 | 0 |
| NN1CC=CCC1 | 5 |
| C=CCCCN=N | 17 |
| C=C/C=C\CNN | 22 |